Loss of bromide: 5 computed examples (gas phase, electronic energies; relative to separate molecules; products in contact; closed-shell steps only; machine-learned potential, ±0.6 kcal/mol)

(reaction energy, barrier; kcal/mol)
C[C@H]1CC[C@@H](Br)O1>>CC1CC=C[OH+]1.[Br-]  +65.2  90.0
CN1CCN2C[C@H](Br)[C@@]12Br>>C[NH+]1CCN2CC(Br)=C21.[Br-]  +51.5  64.0
C1=NSCC1.CSC(C)(O)Br>>C1=[NH+]SCC1.CSC(C)=O.[Br-]  -11.3  -1.0
CN(C)CC(Br)PS>>C[NH+](C)C/C=P/S.[Br-]  -0.4  53.3
CN(C)CC(Br)PS>>C[NH+](C)C/C=P\S.[Br-]  -2.8  51.4